[R]C(=C)C with acetic acid (addition): computed barriers against R (gas phase, no zero-point energy; relative to separate molecules; lowest routes found; ±0.6 kcal/mol)

R = cyano: C=C(C)C#N.CC(=O)O → CC(=O)OC(C)(C)C#N

| R | barrier relative to R = H (kcal/mol) | reaction energy (kcal/mol) |
|---|---|---|
| 4-aminophenyl | -3.0 | -13.6 |
| methyl | -2.4 | -16.5 |
| H | 0.0 | -18.8 |
| bromo | 3.2 | -15.7 |
| cyano | 5.8 | -11.4 |
(R = H: 32.1 kcal/mol)